Easiest reactions found, calculated (gas phase, electronic energies; reactants and products apart; closed-shell steps only)

reaction, reaction energy, barrier (kJ/mol)
Br.COP(=O)(OC)OCOc1ccccc1>>CO.COP(=O)(Br)OCOc1ccccc1  +55 ± 5  197 ± 5
C=CCCOP(=O)(OC)OC.Cl>>COP(=O)(OC)OCCC(C)Cl  -89 ± 4  161 ± 4
C=CCCOP(=O)(OC)OC.Cl>>C=CCCO.COP(=O)(Cl)OC  +41 ± 4  205 ± 4
C#N.COP(=O)(OC)OCCN>>COP(=O)(OC)OCCNC=N  -66 ± 4  222 ± 4
C#N.COP(=O)(OC)OCCN>>COP(=O)(OCC=N)OCCN  -37 ± 4  409 ± 4
COP(=O)(OC)OCO.F>>C=O.COP(=O)(O)OC.F  +72 ± 3  102 ± 3
COP(=O)(OC)OC.OO>>CO.COP(=O)(OC)OO  +26 ± 3  179 ± 3
COP(=O)(OC)OC.S>>COP(O)(S)(OC)OC  +97 ± 3  124 ± 3
COP(=O)(OC)OC.S>>CO.COP(=O)(S)OC  +61 ± 3  229 ± 3
COP(=O)(OC)OC.S>>COP(=O)(O)OC.CS  -35 ± 3  295 ± 3
COP(=O)(OC)OCC1CC1.S>>COP(=O)(O)OCC1CC1.CS  -34 ± 4  288 ± 4
C#CCOP(=O)(OC)OC.NO>>C#CCOP(O)(OC)(OC)ON  +39 ± 4  136 ± 4
COP(=O)(OC)OC.NO>>COP(O)(OC)(OC)ON  +34 ± 3  130 ± 3
COP(=O)(OC)OC.NO>>COP(O)(NO)(OC)OC  +92 ± 3  168 ± 3
COP(=O)(OC)OC.NO>>CON.COP(=O)(O)OC  -9 ± 3  241 ± 3
COP(=O)(OC)OC.c1c[nH]cn1>>CO[PH](OC)(OC)Oc1ncc[nH]1  +149 ± 4  367 ± 4
C=CC(=C)C.COP(=O)(OC)OC>>C=CC(C)(C)COP(=O)(OC)OC  -95 ± 4  321 ± 9
COP(=O)(OC)OCC#N.CS>>COP(=O)(OC)OCC(=N)SC  -63 ± 4  217 ± 4